Computed reactions and their energies (gas phase, electronic energies; reactants and products apart; closed-shell steps only)

C=CC(=C)C.CC(=N)B(O)O
→ CC1=CCC(C)(B(O)O)NC1: reaction energy -1.04 ± 0.03 eV
→ C=CC(=C)CC(C)(N)B(O)O: reaction energy -0.32 ± 0.03 eV
→ C=CC(C)(C)NC(=C)B(O)O: reaction energy -0.40 ± 0.03 eV
→ C/C=C(\C)COB(O)C(C)=N: reaction energy -0.22 ± 0.03 eV

* * *

C=P.CC=N
→ C=CNPC: reaction energy -1.34 ± 0.02 eV
→ C/C=N\PC: reaction energy -1.34 ± 0.02 eV
→ C=PNCC: reaction energy -1.35 ± 0.02 eV
→ CC1CPN1: reaction energy -1.21 ± 0.02 eV

* * *

CC(C)C(=N)CC(F)F
→ CC(C)/C(N)=C/C(F)F: reaction energy 0.12 ± 0.03 eV
→ CC(C)C(=N)/C=C/F.F: reaction energy 0.90 ± 0.03 eV
→ CC(C)/C(N)=C\C(F)F: reaction energy 0.18 ± 0.03 eV
→ CC(C)C#N.CC(F)F: reaction energy 0.16 ± 0.03 eV
→ C[C@H]1C[C@H](F)CC1=N.F: reaction energy 0.08 ± 0.03 eV
→ CCC.N#CCC(F)F: reaction energy 0.44 ± 0.03 eV

* * *

C#[N+][O-].COCC=N
→ COCC1NC=NO1: reaction energy -1.83 ± 0.02 eV
→ COC(C=N)/C=N\O: reaction energy -1.49 ± 0.02 eV